Calculated start, saddle point and product (gas phase, no zero-point energy; ±3 kJ/mol)

C[C@]1(F)OC(=O)C[C@@H]1F → CC(=O)C(F)CC(=O)F

Start (Å)
C 0.938 1.679 0.455
C 0.481 0.451 -0.267
F 1.427 0.083 -1.207
O -0.717 0.703 -0.950
C -1.476 -0.441 -1.044
O -2.501 -0.472 -1.641
C -0.779 -1.549 -0.281
C 0.221 -0.805 0.568
F -0.375 -0.432 1.760
H 1.075 2.478 -0.270
H 0.194 1.973 1.187
H 1.882 1.480 0.956
H -0.285 -2.203 -0.998
H -1.488 -2.127 0.303
H 1.142 -1.335 0.794

Saddle point (Å), 210 kJ/mol above the start
C 1.014 1.714 0.495
C 0.057 0.671 0.059
F 0.769 -0.226 -1.514
O -1.015 0.944 -0.521
C -1.070 -0.662 -1.404
O -1.619 -0.637 -2.414
C -0.817 -1.533 -0.222
C 0.112 -0.728 0.663
F -0.392 -0.638 1.955
H 0.894 2.606 -0.109
H 0.807 1.946 1.541
H 2.028 1.333 0.421
H -0.379 -2.461 -0.576
H -1.768 -1.725 0.275
H 1.120 -1.120 0.720

Product (Å), 45 kJ/mol from the start
C 0.604 1.842 1.223
C 0.119 0.945 0.126
F 0.393 -1.140 -2.447
O -0.473 1.335 -0.853
C -0.821 -1.224 -1.851
O -1.808 -1.239 -2.494
C -0.679 -1.393 -0.368
C 0.413 -0.544 0.251
F 0.530 -0.885 1.590
H 0.436 2.877 0.943
H 0.068 1.611 2.143
H 1.660 1.663 1.420
H -0.438 -2.442 -0.185
H -1.640 -1.177 0.090
H 1.376 -0.743 -0.223

Changing bonds at start, saddle and product (Å; atoms numbered as listed): C2–F3 1.38, 1.95, 3.32; O4–C5 1.38, 1.83, 2.77; F3–C5 2.95, 1.89, 1.35


CC[C@]1(C#N)C[C@H]1S → CCC(=C=N)CC=S

Start (Å)
C -0.675 0.425 -1.919
C 0.002 -0.691 -1.139
C 0.490 -0.235 0.221
C 1.488 0.808 0.184
N 2.280 1.646 0.092
C 0.562 -1.230 1.350
C -0.528 -0.197 1.347
S -0.479 1.031 2.627
H 0.011 1.254 -2.086
H -1.538 0.807 -1.373
H -1.018 0.069 -2.888
H 0.848 -1.091 -1.700
H -0.693 -1.519 -0.981
H 0.299 -2.249 1.114
H 1.353 -1.101 2.073
H -1.513 -0.535 1.058
H -0.818 2.079 1.866

Saddle point (Å), 150 kJ/mol above the start
C -0.615 0.367 -2.022
C -0.076 -0.782 -1.185
C 0.567 -0.330 0.097
C 1.192 0.870 0.232
N 1.459 1.906 0.774
C 0.518 -1.169 1.352
C -0.604 -0.221 1.585
S -0.578 1.111 2.618
H 0.179 1.066 -2.283
H -1.377 0.919 -1.473
H -1.055 -0.001 -2.947
H 0.655 -1.359 -1.757
H -0.877 -1.476 -0.929
H 0.265 -2.207 1.168
H 1.351 -1.041 2.033
H -1.532 -0.458 1.074
H 0.600 2.075 1.507

Product (Å), 86 kJ/mol from the start
C -0.225 0.239 -2.269
C -0.251 -0.677 -1.057
C 0.402 -0.093 0.170
C 0.958 1.097 0.163
N 1.614 2.137 0.128
C 0.376 -0.884 1.461
C -0.940 -0.711 2.159
S -1.132 -0.200 3.677
H 0.798 0.508 -2.532
H -0.775 1.158 -2.075
H -0.678 -0.251 -3.130
H 0.254 -1.618 -1.291
H -1.286 -0.941 -0.819
H 0.505 -1.943 1.215
H 1.180 -0.588 2.130
H -1.818 -0.938 1.555
H 1.089 2.977 0.360

Changing bonds at start, saddle and product (Å; atoms numbered as listed): C3–C7 1.52, 1.90, 2.48; S8–H17 1.34, 1.89, 5.10; N5–H17 3.60, 1.14, 1.02